Calculated reactions, lowest barriers found (gas phase, no zero-point energy; relative to separate molecules; closed-shell steps only; machine-learned potential)

From C=COC.COCCN=C=S

| product | barrier (kJ/mol) | reaction energy (kJ/mol) | kind |
|---|---|---|---|
| CO/C=C/C(S)=N\CCOC | 200 ± 3 | -15 ± 3 | addition |
| COC[C@@H](N=C=S)[C@H](C)OC | 313 ± 9 | -99 ± 3 | addition |
| CO[C@@H](C)[C@@H](CN=C=S)OC | 368 ± 3 | -98 ± 3 | addition |
| COCCC(COC)N=C=S | 385 ± 3 | -89 ± 3 | addition |

From C=COC.S=C=NCC1CCC1

| product | barrier (kJ/mol) | reaction energy (kJ/mol) | kind |
|---|---|---|---|
| COCCC1(CN=C=S)CCC1 | 392 ± 4 | -93 ± 4 | addition |
| COCC[C@H]1C[C@@H](CN=C=S)C1 | 401 ± 4 | -92 ± 4 | addition |

From C=CCN=C=S.C=COC

| product | barrier (kJ/mol) | reaction energy (kJ/mol) | kind |
|---|---|---|---|
| COCCC/C=C\N=C=S | 148 ± 9 | -108 ± 3 | addition |
| C=C/C=N\C(=S)C(C)OC | 153 ± 3 | -50 ± 3 | addition |
| C=CCCC(N=C=S)OC | 193 ± 3 | -110 ± 3 |  |

From C=COC.CC(C)CN=C=S

| product | barrier (kJ/mol) | reaction energy (kJ/mol) | kind |
|---|---|---|---|
| COC(C)C(=S)/N=C/C(C)C | 176 ± 3 | -36 ± 3 | addition |

From C=COC.NC(=O)CN=C=S

| product | barrier (kJ/mol) | reaction energy (kJ/mol) | kind |
|---|---|---|---|
| COC(C)OC(=N)CN=C=S | 137 ± 3 | -32 ± 3 | addition |
| COCCC(=S)/N=C\C(N)=O | 144 ± 3 | -30 ± 3 | addition |
| COCCC(=S)/N=C/C(N)=O | 149 ± 3 | -35 ± 3 | addition |
| COC(C)C(=S)/N=C/C(N)=O | 158 ± 3 | -37 ± 3 | addition |
| COC(C)NC(=O)CN=C=S | 190 ± 3 | -96 ± 3 | addition |

From C=COC.S=C=NCc1ccccc1

| product | barrier (kJ/mol) | reaction energy (kJ/mol) | kind |
|---|---|---|---|
| COC(C)C(=S)/N=C/c1ccccc1 | 168 ± 4 | -57 ± 4 | addition |
| COCCC1C=CC=C/C1=C\N=C=S | 211 ± 4 | +18 ± 4 | addition |